Calculated reaction path (gas phase, electronic energies; ±2 kJ/mol)

C=C(/C=C/C)C(N)O → C=C(C=O)/C=C/C.N (loss of ammonia)

Start (Å)
C 0.009 0.078 -1.832
C 0.002 -0.395 -0.582
C -0.509 0.368 0.566
C -0.431 1.695 0.699
C -0.959 2.453 1.873
C 0.459 -1.801 -0.250
N 1.105 -2.565 -1.290
O 1.350 -1.678 0.840
H 0.400 -0.503 -2.656
H -0.390 1.055 -2.059
H -0.941 -0.213 1.375
H 0.062 2.271 -0.078
H -0.160 3.001 2.373
H -1.704 3.187 1.562
H -1.420 1.784 2.597
H -0.427 -2.373 0.053
H 0.440 -2.864 -1.991
H 1.818 -2.009 -1.745
H 1.733 -2.552 0.965

Saddle point (Å), 174 kJ/mol above the start
C -0.147 0.022 -1.785
C -0.155 -0.411 -0.518
C -0.466 0.434 0.643
C -0.339 1.764 0.680
C -0.678 2.601 1.870
C 0.105 -1.867 -0.165
N 1.234 -2.457 -1.049
O 0.701 -2.097 1.024
H 0.075 -0.639 -2.613
H -0.393 1.044 -2.037
H -0.775 -0.097 1.536
H 0.051 2.285 -0.189
H 0.197 3.144 2.229
H -1.434 3.347 1.619
H -1.058 1.987 2.684
H -0.798 -2.466 -0.369
H 0.999 -3.298 -1.561
H 1.703 -1.780 -1.640
H 1.613 -2.574 0.061

Product (Å), 10 kJ/mol from the start
C -0.306 -0.119 -1.242
C -0.411 -0.364 0.075
C -0.737 0.616 1.115
C -0.533 1.932 1.014
C -0.873 2.919 2.082
C -0.207 -1.767 0.500
N 1.833 -2.809 -2.474
O -0.300 -2.151 1.647
H -0.022 -0.915 -1.918
H -0.493 0.862 -1.656
H -1.137 0.203 2.034
H -0.077 2.328 0.111
H 0.013 3.472 2.396
H -1.593 3.653 1.720
H -1.295 2.424 2.954
H 0.033 -2.464 -0.319
H 1.784 -3.650 -3.033
H 2.442 -2.170 -2.968
H 2.315 -3.059 -1.620

Changing bonds at start, saddle and product (Å; atoms numbered as listed): C6–N7 1.44, 1.55, 3.75; O8–H19 0.96, 1.41, 4.28; N7–H19 2.34, 1.18, 1.01